[R]C(CO)CCC (loss of formaldehyde): computed barriers against R (gas phase, electronic energies; products apart; closed-shell steps only; lowest routes found; machine-learned potential, ±1.5 kJ/mol)

R = formyl: CCCC(C=O)CO → C=O.CCCCC=O

| R | barrier relative to R = H (kJ/mol) | reaction energy (kJ/mol) |
|---|---|---|
| H | 0 | 75 |
| 2-furyl | 17 | 81 |
| formyl | 2 | 84 |
| methoxy | 6 | 82 |
| isopropenyl | -3 | 80 |
| 4-aminophenyl | 1 | 86 |
(R = H: 387 kJ/mol)